Lowest calculated barriers found (gas phase, no zero-point energy; reactants and products apart; from a machine-learned potential)

Start: OC(=S)C1OCCC[SiH2]1

| product | barrier (kcal/mol) | reaction energy (kcal/mol) | kind |
|---|---|---|---|
| O=C(S)C1OCCC[SiH2]1 | 32.2 ± 0.6 | -2.2 ± 0.6 | [1,3] hydrogen shift |
| O=CCC[SiH2]/C=C(/O)S | 51.4 ± 0.6 | 8.7 ± 0.6 |  |
| O/C(S)=C1\OCCC[SiH2]1 | 55.6 ± 0.6 | 9.2 ± 0.6 | [1,3] hydrogen shift |
| O=C1SC1OCCC[SiH3] | 71.8 ± 0.6 | 30.3 ± 0.6 |  |
| O[Si@H]1CCCO[C@H]1C=S | 72.8 ± 0.6 | -24.8 ± 0.6 |  |
| O.S=C=C1OCCC[SiH2]1 | 76.4 ± 0.6 | 30.6 ± 0.6 | loss of water |
| O[C@]1(S)[C@H]2CO[C@@H]1[SiH2]C2 | 84.0 ± 0.6 | 6.3 ± 0.6 |  |

Start: ON1CCC1Br

| product | barrier (kcal/mol) | reaction energy (kcal/mol) | kind |
|---|---|---|---|
| Br.ON1C=CC1 | 38.8 ± 0.4 | 29.4 ± 0.4 | loss of hydrogen bromide |
| BrC1=NCC1.O | 65.6 ± 0.4 | -19.9 ± 0.4 | loss of water |
| BrC1CC=N1.O | 66.0 ± 0.4 | -16.8 ± 0.4 | loss of water |
| [O-][NH+]1CCC1Br | 94.0 ± 2.1 | 20.4 ± 0.4 | [1,2] hydrogen shift |
| CCC(Br)N=O | 96.0 ± 0.5 | -0.2 ± 0.4 |  |

Start: C=C(F)C(C)N.C=C/N=N/N

| product | barrier (kcal/mol) | reaction energy (kcal/mol) | kind |
|---|---|---|---|
| C/C(N)=C(\F)CC(C)/N=N/N | 35.8 ± 0.8 | -26.5 ± 0.8 | addition |
| C=CN(N=N)[C@](C)(F)[C@@H](C)N | 39.4 ± 0.8 | -15.2 ± 0.8 | addition |
| C=C/N=N/N[C@](C)(F)[C@@H](C)N | 56.2 ± 0.8 | -24.4 ± 0.8 | addition |